Calculated reactions (electronic energies, gas phase; closed-shell steps only; ±0.7 kcal/mol)

O=[C:1]1[O:2]N=C[C@H:3]2C[C@@H:4]12>>O=[C:1]=[CH:4]C/[CH:3]=C\N=[O:2]
broken C1-O2, C3-C4
activation energy 50.8 kcal/mol

O=C1O[N:1]=C[C@H:2]2[CH2:3][C@@H:4]12>>O=C1O[NH:1]C=[CH:2][CH:3]=[CH:4]1
broken C2-C4, C3-H5; formed N1-H5
activation energy 63.9 kcal/mol

---

C[CH2:1][CH2:2][O:3]/C(O)=[C:4](\C)CBr>>C[CH:1]=[CH2:2].C[CH:4](CBr)C(O)=[O:3]
broken C1-H5, C2-O3; formed C4-H5
activation energy 36.3 kcal/mol

CCC[O:1]/[C:2](=C(\C)CBr)[OH:3]>>CC(CBr)=[C:2]=[O:3].CCC[OH:1]
broken O1-C2, O3-H4; formed O1-H4
activation energy 43.0 kcal/mol

CCCO/C([OH:1])=[C:2](\C)CBr>>CCCOC(=[O:1])[CH:2](C)CBr
broken O1-H3; formed C2-H3
activation energy 45.4 kcal/mol